Calculated reactions, lowest barriers found (gas phase, no zero-point energy; reactants and products apart; closed-shell steps only)

Reactant: C=C(F)OC.O=C(F)C#CO
Product: COC(C)(F)C(=C=O)C(=O)F
Reaction energy: -64.1 ± 0.8 kcal/mol
Barrier: 2.1 ± 0.8 kcal/mol

Reactant: C=C(F)OC.O=C(F)C#CO
Product: COC1(F)CC(O)=C=C(F)O1
Reaction energy: -19.1 ± 0.8 kcal/mol
Barrier: 23.3 ± 0.8 kcal/mol

Reactant: COC1=C2N[C@@H]2[C@@]1(N)ON
Product: COC1=[C-][NH+]=CC1(N)ON
Reaction energy: -27.5 ± 0.7 kcal/mol
Barrier: 4.7 ± 0.7 kcal/mol

Reactant: C=C=NC(=C)F.CC1=C2CC2N1
Product: C=C(F)[N-]C(=C)C1=C(C)[NH+]=CC1
Reaction energy: -75.3 ± 2.2 kcal/mol
Barrier: -1.4 ± 0.9 kcal/mol

Reactant: C=CS[C@@H](CC)[C@H](C)F
Product: CC/C=C(\C)F.CC=S
Reaction energy: 20.1 ± 0.6 kcal/mol
Barrier: 50.0 ± 0.6 kcal/mol

Reactant: C=CS[C@@H](CC)[C@H](C)F
Product: C/C=C\C(C)F.CC=S
Reaction energy: 21.8 ± 0.6 kcal/mol
Barrier: 50.4 ± 0.7 kcal/mol

Reactant: C=CS[C@@H](CC)[C@H](C)F
Product: C=CS/C(=C/C)CC.F
Reaction energy: 13.6 ± 0.6 kcal/mol
Barrier: 61.9 ± 0.6 kcal/mol

Reactant: C=CS[C@@H](CC)[C@H](C)F
Product: C=CSC(C=C)CC.F
Reaction energy: 16.1 ± 0.6 kcal/mol
Barrier: 64.5 ± 0.6 kcal/mol

Reactant: C=CS[C@@H](CC)[C@H](C)F
Product: CC[C@@H]1S[C@@H](C)[C@@]1(C)F
Reaction energy: -11.2 ± 0.7 kcal/mol
Barrier: 93.8 ± 0.7 kcal/mol

Reactant: C=CS[C@@H](CC)[C@H](C)F
Product: C[C@@H]1CC[C@@H]([C@H](C)F)S1
Reaction energy: -21.1 ± 0.6 kcal/mol
Barrier: 93.9 ± 0.7 kcal/mol

Reactant: C/C(CF)=C(\C)CCN
Product: C=C(C)C(C)CF.C=N
Reaction energy: 21.6 ± 0.6 kcal/mol
Barrier: 50.0 ± 0.6 kcal/mol

Reactant: C/C(CF)=C(\C)CCN
Product: C=C(C)/C(C)=C/CN.F
Reaction energy: 7.9 ± 0.7 kcal/mol
Barrier: 57.5 ± 0.7 kcal/mol

Reactant: C/C(CF)=C(\C)CCN
Product: C=C(C)/C(C)=C\CN.F
Reaction energy: 9.9 ± 0.6 kcal/mol
Barrier: 62.1 ± 0.6 kcal/mol

Reactant: CB1CC(C#N)=CO1
Product: C[B-]1=CC(C#N)C=[O+]1
Reaction energy: 51.4 ± 0.6 kcal/mol
Barrier: 58.1 ± 0.6 kcal/mol

Reactant: CB1CC(C#N)=CO1
Product: C[B-]1=CC(=C=N)C=[O+]1
Reaction energy: 51.9 ± 0.6 kcal/mol
Barrier: 94.7 ± 0.6 kcal/mol